Loss of methane, calculated reaction energy (gas phase, no zero-point energy; products apart; closed-shell steps only)

reaction energy in kcal/mol
CB1NCCCN1>>B1=NCCCN1.C  73.0 ± 0.5
CO/N=C(\CC=O)ON(C)C>>C.CN(C)O/C(=C\C=O)N=O  26.9 ± 2.1
CCC(C)/C(C)=C(\S)Cl>>C.CC/C=C(\C)C(=S)Cl  12.4 ± 0.6
C=C1CC=C(C)C1(C)F>>C.C=C1C=CC(C)=C1F  19.4 ± 0.6
CSC(C)(N)CC(=O)C[SiH3]>>C.CSC(=N)CC(=O)C[SiH3]  13.4 ± 0.7
CC1(CCl)NCC(=C=O)[SiH2]N1>>C.O=C=C1CN=C(CCl)N[SiH2]1  4.4 ± 0.8
CNC(C)OCS>>C.C/N=C/OCS  8.3 ± 0.5
C[C@H](CC#N)[C@](C)(O)F>>C.CC(CC#N)C(=O)F  5.8 ± 0.6
CC/C(C)=C(/Cl)[SiH2]C>>C.C=C(C)/C(Cl)=[SiH]/C  38.0 ± 0.6
C=CC(CC)(CF)C(C)(C)O>>C.C=CC(CC)(CF)C(=C)O  17.6 ± 0.8
CC(=N)/C=C/C#C/C=C/S>>C.N#C/C=C/C#C/C=C/S  6.8 ± 0.7
COC(C)(S)OCP>>C.COC(=S)OCP  -0.1 ± 0.6